Loss of hydrogen fluoride, calculated barrier and reaction energy (gas phase, electronic energies; products apart; closed-shell steps only; from a machine-learned potential, ±0.6 kcal/mol)

barrier, reaction energy in kcal/mol
C/C(S)=C/C(F)=S>>CC(=S)C=C=S.F  31  18
CCB([SiH3])[C@]1([C@@](O)(F)S)CO1>>CCB([SiH3])C1(C(O)=S)CO1.F  37  4
C[C@H](Cl)[C@](O)(F)S>>CC(Cl)C(=O)S.F  41  2
C=C1N(OC)CCC1(C)F>>C=C1CCN(OC)C1=C.F  56  15
CC[C@](O)(F)S[C@@](C)(F)Cl>>C/C=C(\O)SC(C)(F)Cl.F  60  17
C=CC(C)(F)CCF>>C=C/C(C)=C\CF.F  60  13
CCC1=N[C@H](O)C[C@@H]1F>>CCC1=NC(O)C=C1.F  62  13
C=C1O[C@](C)(Cl)[C@H](F)[C@H]1C>>C=C1OC(C)(Cl)C=C1C.F  65  5
N=C(CC(=O)O)CC(F)F>>F.N=C(/C=C/F)CC(=O)O  69  20
FC1CSC1=S>>F.S=C1C=CS1  74  20
N=C(Cl)CF>>ClC1=NC1.F  74  39
N=CCF>>C1=NC1.F  78  35
FC(=S)N1CCC1>>F.S=C1C2CCN12  79  47
CC(C)(C)C(=N)CF>>CC(C)(C)C1=CN1.F  89  65
CC(C)(C)CC(=N)CF>>CC1(C)CCC(=N)C1.F  93  -6